Loss of formaldehyde, calculated (electronic energies, gas phase; closed-shell steps only; machine-learned potential, ±3 kJ/mol)

(barrier; kJ/mol)
- COC(N)/N=C(\C)C(C)C → C=O.CC(C)C(C)/N=C\N: 210
- CC1C/C1=C(\F)OC#CCO → C#CO/C(F)=C1/CC1C.C=O: 353
- CO[C@H]1C=CB[C@@H](N)O1 → C=O.[NH2+]=C[BH2-]/C=C\C=O: 157
- C#C[C@H]1N[C@@H]1CO → C#CC1CN1.C=O: 363
- C=CN(CO)C(C)CCC → C=CNC(C)CCC.C=O: 188
- C#CC1(OC)CCC=C1CF → C=C=C1CCC=C1CF.C=O: 187